[1,2] shift of a group: 12 computed examples (electronic energies, gas phase; closed-shell steps only; machine-learned potential, ±0.7 kcal/mol)

barrier, reaction energy in kcal/mol
CN1C[B-](Br)(C#[O+])P1 → CN1CC(=O)B(Br)P1: 23.6, 1.5
CC(=O)N(CF)C(=S)Cl → CC(=O)N([C]SCl)CF: 42.8, 17.3
C[C@@H]1CC[C@@H]1P(C)F → CC1CCC=P1(C)F: 45.7, -1.4
C=NN(BC)CCF → C=[N+]=N[BH-](C)CCF: 56.4, 37.9
CP(C)c1cc(CO)[nH]n1 → CP(C)[n+]1[c-]cc(CO)[nH]1: 64.2, 42.8
Nc1cc([N+](=O)[O-])n[nH]1 → Nc1cc(ON=O)n[nH]1: 64.9, -1.2
COc1cc([N+](=O)[O-])n[nH]1 → COc1cc(ON=O)n[nH]1: 65.0, -1.3
O=[N+]([O-])c1cc(-c2ccccc2)[nH]n1 → O=NOc1cc(-c2ccccc2)[nH]n1: 65.3, -1.5
C=C(C)c1cc([N+](=O)[O-])n[nH]1 → C=C(C)c1cc(ON=O)n[nH]1: 65.5, -1.4
C=CCc1cc([N+](=O)[O-])n[nH]1 → C=CCc1cc(ON=O)n[nH]1: 65.6, -1.2
O=[N+]([O-])c1cc(C2CCC2)n[nH]1 → O=NOc1cc(C2CCC2)n[nH]1: 68.1, 0.9
FC(F)c1cc(C(F)(F)F)[nH]n1 → FC(F)C1=N[NH+](C(F)(F)F)[C-]=C1: 117.5, 82.3